Computed reactions and their energies (gas phase, no zero-point energy; reactants and products apart; closed-shell steps only)

Start: C#CP(C)C.C=COC
- COC(C)CC=C=PC: ΔE = -20.5 ± 0.6 kcal/mol
- C=C(OC)C(=C)P(C)C: ΔE = -36.6 ± 0.6 kcal/mol
- C#CP(C)CC(C)OC: ΔE = -20.6 ± 0.6 kcal/mol
- C=CO/C(=C\C)P(C)C: ΔE = -37.2 ± 0.6 kcal/mol
- COCCC#CP(C)C: ΔE = -23.2 ± 0.6 kcal/mol
Start: C#C[Si](C)(C)C.C=CN(C)C
- C#C[Si](C)(C)CC(C)N(C)C: ΔE = -15.8 ± 0.8 kcal/mol
- C#C[Si](C)(C)[N+](C)(C)[CH-]CC: ΔE = 42.2 ± 0.8 kcal/mol
Start: C#CC=O.C=COC
- COC1CC=C=CO1: ΔE = -7.7 ± 0.3 kcal/mol
- COCCC=C=C=O: ΔE = -25.6 ± 0.3 kcal/mol
- COC(C)C=C=C=O: ΔE = -27.2 ± 0.3 kcal/mol
- COC1C=C=COC1: ΔE = -1.1 ± 0.3 kcal/mol
- CO/C=C/C=C=CO: ΔE = -20.9 ± 0.3 kcal/mol
- CO/C=C\C=C=CO: ΔE = -21.4 ± 0.3 kcal/mol
- C#CC(=O)CCOC: ΔE = -26.6 ± 0.3 kcal/mol
- C=C(C=C=CO)OC: ΔE = -23.6 ± 0.3 kcal/mol
- C=C/C(C=O)=C\OC: ΔE = -47.9 ± 0.3 kcal/mol
- C#CC(CC=O)OC: ΔE = -24.4 ± 0.3 kcal/mol
Start: C#CCCl.C=CN(C)C
- CN(C)CCC=C=CCl: ΔE = -21.3 ± 0.6 kcal/mol
- CC(C=C=CCl)N(C)C: ΔE = -22.2 ± 0.6 kcal/mol
- C=C=CC(CCl)N(C)C: ΔE = -23.0 ± 0.6 kcal/mol
- C=C(/C=C/N(C)C)CCl: ΔE = -45.4 ± 0.6 kcal/mol
Start: C#Cc1cccs1.c1ccncc1
- C1=C[C@@H]2C=N[C@H]1C=C2c1cccs1: ΔE = -14.9 ± 0.9 kcal/mol
- C#C[C@@]12SC=C[C@@H]1[C@@H]1C=C[C@H]2C=N1: ΔE = 17.5 ± 0.9 kcal/mol
- C#C[C@@]12SC=C[C@@H]1[C@@H]1C=C[C@H]2N=C1: ΔE = 18.7 ± 0.9 kcal/mol
- C1=C[C@@H]2N=CC=C[C@@H]2[C@H]2C=CSC=12: ΔE = 30.1 ± 0.9 kcal/mol
- C1=C[C@@H]2C=NC=C[C@@H]2[C@H]2C=CSC=12: ΔE = 30.6 ± 0.9 kcal/mol
- C1=C[C@@H]2N=CC=C[C@@H]2[C@@H]2C=CSC=12: ΔE = 32.1 ± 0.9 kcal/mol
- C1=C[C@@H]2C=CN=C[C@@H]2[C@@H]2C=CSC=12: ΔE = 33.9 ± 0.9 kcal/mol
- C#Cc1sccc1C1C=CCN=C1: ΔE = 7.9 ± 0.9 kcal/mol
Start: CC[C@@H]1C[C@@H](C)/C1=N\C
- CCC1=C(NC)C(C)C1: ΔE = 5.3 ± 0.6 kcal/mol
Start: C#CP(C)C.Cl
- C=C=P(C)(C)Cl: ΔE = -11.8 ± 0.4 kcal/mol
- C=C(Cl)P(C)C: ΔE = -28.6 ± 0.4 kcal/mol
- CP(C)/C=C/Cl: ΔE = -27.4 ± 0.4 kcal/mol
- C.C#CP(C)Cl: ΔE = -10.8 ± 0.4 kcal/mol
Start: C#CC(=O)O.C#N
- C#CC(=O)OC=N: ΔE = -3.5 ± 0.5 kcal/mol
- OC1=C=CN=CO1: ΔE = 11.8 ± 0.6 kcal/mol
- N#CC=C=C(O)O: ΔE = -3.8 ± 0.5 kcal/mol
- C#CC(=O)/N=C\O: ΔE = -9.3 ± 0.5 kcal/mol
Start: C#CCO.CN(C)C
- CN(C)C/C=C\CO: ΔE = -40.1 ± 0.6 kcal/mol
- CN(C)C/C=C/CO: ΔE = -38.9 ± 0.6 kcal/mol
Start: C=C/C=C(\C=C/C)/C=N/O
- CC1C=C(/C=N/O)C=CC1: ΔE = -24.6 ± 0.7 kcal/mol
Start: C#COC.C=[N+](C)[O-]
- COC1=CCN(C)O1: ΔE = -57.6 ± 0.6 kcal/mol
- CON(C)CC=C=O: ΔE = -53.8 ± 0.6 kcal/mol
- C#COCN(C)OC: ΔE = -14.8 ± 0.6 kcal/mol
Start: CC(=O)C1=CS1.C[Si]1(C)NC1Cl
- CC1=C2S[C@@H]2[C@@H](Cl)N[Si](C)(C)O1: ΔE = -106.3 ± 0.8 kcal/mol
- CC1=C(C=S)C(Cl)N[Si](C)(C)O1: ΔE = -122.1 ± 0.9 kcal/mol
- CC(=O)C(=S)CC1(Cl)N[Si]1(C)C: ΔE = -59.8 ± 0.8 kcal/mol